Calculated reactions, lowest barriers found (gas phase, no zero-point energy; relative to the pair in contact; machine-learned potential, ±0.6 kcal/mol)

Reactions of N#CC/C=C(\[O-])F.O
- N#CC[CH-]C(O)(O)F: activation energy 50.9 kcal/mol, reaction energy +40.8 kcal/mol  (addition)